Calculated reaction energies (electronic energies, gas phase; products apart; machine-learned potential, ±0.6 kcal/mol)

Reactant: COC1=CNCS1
Product: C=[NH+]/C=C(\[S-])OC
Reaction energy: +7.0 kcal/mol

Reactant: COC1=CNCS1
Product: COC(=S)C1CN1
Reaction energy: +2.4 kcal/mol

Reactant: COC1=CNCS1
Product: COC1[CH-][NH+]=CS1
Reaction energy: +21.0 kcal/mol

Reactant: NS/C(Br)=C\C(F)[SiH3]
Product: F/C=C/C(=S)Br.N[SiH3]
Reaction energy: -10.1 kcal/mol

Reactant: NS/C(Br)=C\C(F)[SiH3]
Product: F/C([SiH3])=C/C(=S)Br.N
Reaction energy: +1.7 kcal/mol

Reactant: NS/C(Br)=C\C(F)[SiH3]
Product: NSC([SiH3])(Br)/C=C\F
Reaction energy: -3.4 kcal/mol

Reactant: NS/C(Br)=C\C(F)[SiH3]
Product: NS[C@@H](Br)[C@@H]1[SiH2][C@H]1F
Reaction energy: +10.5 kcal/mol

Reactant: NS/C(Br)=C\C(F)[SiH3]
Product: N[C@@H](C(=S)Br)[C@@H](F)[SiH3]
Reaction energy: -9.9 kcal/mol

Reactant: NS/C(Br)=C\C(F)[SiH3]
Product: F.NSC(Br)=C=C[SiH3]
Reaction energy: +16.7 kcal/mol